Lowest calculated barriers found (gas phase, electronic energies; products apart)

CSSC(=S)C(C)(O)F
- CSSC(=S)C(C)=O.F: ΔE = 0.39 ± 0.03 eV, Ea = 1.95 ± 0.03 eV
- C=S.CC(O)(F)C(=S)S: ΔE = 1.42 ± 0.03 eV, Ea = 2.02 ± 0.03 eV
- CSS[C@@]1(S)O[C@]1(C)F: ΔE = 0.99 ± 0.03 eV, Ea = 2.15 ± 0.03 eV
- C=C(O)C(=S)SSC.F: ΔE = 0.92 ± 0.03 eV, Ea = 2.67 ± 0.03 eV
- C=C(F)C(=S)SSC.O: ΔE = 1.17 ± 0.03 eV, Ea = 3.50 ± 0.03 eV
- CC(=O)F.CSSC=S: ΔE = 0.28 ± 0.03 eV, Ea = 3.66 ± 0.09 eV
- C.CSSC(=S)C(=O)F: ΔE = 0.46 ± 0.03 eV, Ea = 3.99 ± 0.03 eV